Easiest reactions found, calculated (gas phase, electronic energies; products apart, ions in contact; closed-shell steps only)

**FO[C@@]12C=C[C@@H]1O2**

| product | reaction energy (kcal/mol) | barrier (kcal/mol) |
|---|---|---|
| O=C1C=CC=[O+]1.[F-] | -61.0 ± 0.5 | 4.1 ± 0.6 |
| O=C1C=CC(F)O1 | -159.1 ± 0.5 | 6.3 ± 0.5 |

---

**CCNOC(=N)/C=C\SN**

| product | reaction energy (kcal/mol) | barrier (kcal/mol) |
|---|---|---|
| CC=N.NS/C=C\C(N)=O | -36.0 ± 0.7 | 36.3 ± 0.7 |
| CC=N.N=C(O)/C=C\SN | -21.4 ± 0.7 | 60.0 ± 0.7 |

---

**FCC1=C(F)N(CF)CCC1**

| product | reaction energy (kcal/mol) | barrier (kcal/mol) |
|---|---|---|
| C=C.C=C(CF)/C(F)=N/CF | 37.4 ± 0.8 | 60.7 ± 0.8 |
| C=CCC(CF)/C(F)=N/CF | 13.2 ± 0.8 | 80.5 ± 0.8 |
| C=N/C(F)=C(/CF)CCCF | 18.9 ± 0.8 | 86.2 ± 0.8 |
| C=CC/C(CF)=C(/F)NCF | 17.4 ± 0.8 | 90.5 ± 0.8 |

---

**C=C[C@@H]1[C@@H]2[C@H]1[C@H]2S(C)(=O)=O**

| product | reaction energy (kcal/mol) | barrier (kcal/mol) |
|---|---|---|
| C=C/C=C\C=C\S(C)(=O)=O | -31.1 ± 0.7 | 43.6 ± 0.7 |
| C/C=C\C1=CC1S(C)(=O)=O | -4.0 ± 0.7 | 58.6 ± 0.7 |
| C=C/C=C\C=C/S(C)(=O)=O | -28.3 ± 0.7 | 62.1 ± 2.1 |
| C=CC1C2C1C2S(=C)(=O)O | 46.9 ± 0.7 | 63.0 ± 0.7 |
| C=CC1C2C(=S(C)(=O)O)C12 | 54.8 ± 0.7 | 69.5 ± 0.7 |

---

**C=C(C)[C@H]1[C@H]2[C@H](NC(C)=O)[C@@H]12**

| product | reaction energy (kcal/mol) | barrier (kcal/mol) |
|---|---|---|
| C=C(C)C1C/C1=C\NC(C)=O | -12.1 ± 0.8 | 60.2 ± 0.8 |

---

**CN(N)/C(S)=N/C(=O)Cl**

| product | reaction energy (kcal/mol) | barrier (kcal/mol) |
|---|---|---|
| CN(N)C(=S)/N=C(\O)Cl | -1.2 ± 0.6 | 2.8 ± 0.6 |
| CN(N)C(=S)N=C=O.Cl | 2.0 ± 0.7 | 14.9 ± 0.6 |

---

**CC#CN1CCC(F)C1**

| product | reaction energy (kcal/mol) | barrier (kcal/mol) |
|---|---|---|
| CC#CN1CC=CC1.F | 14.3 ± 0.6 | 63.3 ± 0.6 |
| C=CC(F)CN=C=CC | 1.9 ± 0.6 | 70.8 ± 0.6 |
| CC#C[NH+]1C[CH-]C(F)C1 | 69.7 ± 0.6 | 74.2 ± 0.6 |
| C=C=C=NCCC(C)F | 12.3 ± 0.7 | 80.4 ± 2.1 |

---

**CCC(O)OCp1s[nH]os1**

| product | reaction energy (kcal/mol) | barrier (kcal/mol) |
|---|---|---|
| CCC=O.OCp1s[nH]os1 | 15.7 ± 0.8 | 49.1 ± 0.8 |
| CCC(O)OP1CSNOS1 | -6.0 ± 0.8 | 55.4 ± 0.8 |
| C/C=C/OCp1s[nH]os1.O | 21.8 ± 0.8 | 73.9 ± 0.8 |
| CC.O=COCp1s[nH]os1 | 4.3 ± 0.8 | 86.2 ± 0.8 |